Easiest reactions found, calculated (gas phase, electronic energies; products apart; closed-shell steps only; machine-learned potential, ±0.6 kcal/mol)

C/N=C1/N=NCOC1=O
* C/N=C1/N=NCO1.[C-]#[O+], reaction energy -5 kcal/mol, activation energy 59 kcal/mol
* CNc1nncoc1=O, reaction energy -29 kcal/mol, activation energy 64 kcal/mol
* CN1C2=NN1COC2=O, reaction energy +72 kcal/mol, activation energy 80 kcal/mol

* * *

C#COCOCCC
* CCCOCC=C=O, reaction energy -36 kcal/mol, activation energy 42 kcal/mol

* * *

C=CC(=O)C1=C(OC)C1
* C=C/C(O)=C1C=C/1OC, reaction energy +17 kcal/mol, activation energy 52 kcal/mol
* C=C/C(OC)=C1\CC1=O, reaction energy -7 kcal/mol, activation energy 56 kcal/mol